Calculated reaction energies (gas phase, no zero-point energy; products apart; closed-shell steps only; machine-learned potential, ±3 kJ/mol)

reaction, reaction energy (kJ/mol)
N#CCC1CC(=O)NC1=O>>N#CCC1CC(O)=NC1=O  65
N#CCC1CC(=O)NC1=O>>N#CCC1CC(=O)N=C1O  72
N#CCC1CC(=O)NC1=O>>C=C=N.O=C1C=CC(=O)N1  216
N#CCC1CC(=O)NC1=O>>N#CCC1C=C(O)NC1=O  97
N#CCC1CC(=O)NC1=O>>N#CCC1=C(O)NC(=O)C1  105
N#CCC1CC(=O)NC1=O>>C=C(O)NC(=O)/C=C\C#N  180
N#CCC1CC(=O)NC1=O>>N#CCC(C=C=O)C(N)=O  133
N#CCC1CC(=O)NC1=O>>N#CCC(=C=O)CC(N)=O  143
N#CCC1CC(=O)NC1=O>>N=C=CC1CC(=O)NC1=O  111
N#CCC1CC(=O)NC1=O>>N#CCC1CC(=N)OC1=O  78
N#CCC1CC(=O)NC1=O>>CC(CC#N)C(=O)N=C=O  72
N#CCC1CC(=O)NC1=O>>N#CCCCC(=O)N=C=O  70
O=C1CC([SiH3])C(=O)N1>>O=C1CC([SiH3])C(O)=N1  69
O=C1CC([SiH3])C(=O)N1>>O=C1N=C(O)CC1[SiH3]  67
O=C1CC([SiH3])C(=O)N1>>O=C=CCC(=O)N[SiH3]  87
O=C1CC([SiH3])C(=O)N1>>O=C1CC([SiH3])=C(O)N1  78
O=C1CC([SiH3])C(=O)N1>>O=C1NC(O)=CC1[SiH3]  97
O=C1CC([SiH3])C(=O)N1>>O=CC1CC(=O)N[SiH2]1  -23
O=C1CC([SiH3])C(=O)N1>>NC(=O)CC([SiH3])=C=O  104
O=C1CC([SiH3])C(=O)N1>>NC(=O)C([SiH3])C=C=O  140
O=C1CC([SiH3])C(=O)N1>>O=C=NC(=O)CC[SiH3]  80
O=C1CC([SiH3])C(=O)N1>>CC([SiH3])C(=O)N=C=O  76
N#CC1CC(=O)NC1=O>>N#CC1CC(O)=NC1=O  62
N#CC1CC(=O)NC1=O>>N#CC1CC(=O)N=C1O  67
N#CC1CC(=O)NC1=O>>N#CC1=C(O)NC(=O)C1  56
N#CC1CC(=O)NC1=O>>N#CC1C=C(O)NC1=O  97
N#CC1CC(=O)NC1=O>>N#CC(=C=O)CC(N)=O  123
N#CC1CC(=O)NC1=O>>N#CC(C=C=O)C(N)=O  132
N#CC1CC(=O)NC1=O>>N=C=CCC(=O)N=C=O  168
N#CC1CC(=O)NC1=O>>N#CC(=C=O)CC(=N)O  172
N#CC1CC(=O)NC1=O>>N#CCCC(=O)N=C=O  55
N#CC1CC(=O)NC1=O>>CC(C#N)C(=O)N=C=O  69
CS(=O)(=O)C1CC(=O)NC1=O>>CS(=O)(=O)C1CC(O)=NC1=O  63
CS(=O)(=O)C1CC(=O)NC1=O>>CS(=O)(O)=C1CC(=O)NC1=O  150
CS(=O)(=O)C1CC(=O)NC1=O>>CS(=O)(=O)C1CC(=O)N=C1O  77
CS(=O)(=O)C1CC(=O)NC1=O>>C=S(=O)(O)C1CC(=O)NC1=O  198
CS(=O)(=O)C1CC(=O)NC1=O>>CS(=O)(=O)C1=C(O)NC(=O)C1  58
CS(=O)(=O)C1CC(=O)NC1=O>>CS(=O)(=O)C1C=C(O)NC1=O  95
CS(=O)(=O)C1CC(=O)NC1=O>>CS(=O)(=O)C(C=C=O)C(N)=O  119
CS(=O)(=O)C1CC(=O)NC1=O>>CS(=O)(=O)C(=C=O)CC(N)=O  122